Calculated barriers (gas phase, no zero-point energy; closed-shell steps only; machine-learned potential)

reaction, barrier (kcal/mol)
Cl/C=C1\OC2COC1=CS2>>C=CO/C(=C\Cl)C(=O)C=S,25.4 ± 0.7
Cl/C=C1\OC2COC1=CS2>>Cl[C@@H]1C2=C3OC[C@H](O2)S[C@@H]31,28.4 ± 0.7
Cl/C=C1\OC2COC1=CS2>>[O-]/C(=C\Cl)C1=C[S+]=CCO1,55.2 ± 0.7
Cl/C=C1\OC2COC1=CS2>>Cl/C=C1\OC2C=[O+][C-]1CS2,61.1 ± 2.1
CB(C)CC(C)=C=O>>CB(C)C1(C)CC1=O,30.3 ± 0.6
CB(C)CC(C)=C=O>>C.C[B-]12CC1(C#[O+])C2,60.9 ± 0.6
CB(C)CC(C)=C=O>>C=C1C=[O+][B-](C)(C)C1,69.4 ± 0.6
CC(O)C(=C=O)CCN>>C[C@@H](O)[C@H]1CCNC1=O,46.3 ± 0.6
CC(O)C(=C=O)CCN>>CC1OC(O)=C1CCN,47.3 ± 0.7
CC(O)C(=C=O)CCN>>CC=O.NCCC=C=O,61.2 ± 0.6
CC(O)C(=C=O)CCN>>C=CO.NCCC#CO,68.1 ± 0.7
CC(O)C(=C=O)CCN>>NCC[C@@H]1C(=O)C[C@@H]1O,74.9 ± 0.6
CC(O)C(=C=O)CCN>>C=N.CC(=C=O)C(C)O,105.2 ± 0.6
N#Cc1ccc(C(Br)CO)cc1>>C=O.N#CC1=CC/C(=C/Br)C=C1,64.0 ± 0.8
N#Cc1ccc(C(Br)CO)cc1>>N#CC1=CC=C2[C@@H](Br)CO[C@@H]2C1,85.0 ± 0.9
N#Cc1ccc(C(Br)CO)cc1>>C=O.N#Cc1ccc(CBr)cc1,95.3 ± 0.8